Calculated reaction path (gas phase, no zero-point energy; machine-learned potential, ±0.5 kcal/mol)

C[Si](C)(C)CN[O-] → C=N.C[Si](C)(C)[O-]

Start (Å)
C 1.353 0.667 0.512
N 1.734 -0.183 1.641
O 2.977 0.256 2.155
Si -0.214 -0.006 -0.240
C -1.512 -0.357 1.073
C -0.976 1.213 -1.464
C 0.129 -1.604 -1.160
H 1.309 1.741 0.779
H 2.161 0.580 -0.224
H 1.043 0.013 2.369
H -1.118 -1.068 1.800
H -2.417 -0.780 0.632
H -1.790 0.553 1.608
H -0.262 1.473 -2.249
H -1.865 0.797 -1.944
H -1.265 2.138 -0.962
H 0.673 -2.277 -0.497
H -0.789 -2.097 -1.489
H 0.752 -1.424 -2.039

Saddle point (Å), 17.4 kcal/mol above the start
C 1.779 1.128 0.026
N 0.979 0.539 1.155
O 1.549 -0.333 2.086
Si -0.199 -0.063 -0.047
C -1.383 -1.109 1.004
C -1.329 1.220 -0.827
C 0.543 -1.288 -1.249
H 2.351 1.985 0.399
H 2.496 0.349 -0.253
H 0.574 1.344 1.639
H -0.799 -1.838 1.567
H -2.130 -1.632 0.399
H -1.917 -0.490 1.732
H -0.830 1.737 -1.644
H -2.253 0.754 -1.186
H -1.608 1.967 -0.080
H 1.356 -1.809 -0.740
H -0.203 -2.030 -1.546
H 0.947 -0.797 -2.132

Product (Å), -81.8 kcal/mol from the start
C 2.072 3.135 -0.357
N 1.198 3.302 0.547
O 0.599 0.598 0.771
Si -0.283 -0.593 0.271
C -1.337 -1.407 1.626
C -1.535 -0.130 -1.083
C 0.707 -2.031 -0.482
H 2.322 2.144 -0.744
H 2.603 3.994 -0.774
H 0.832 2.354 0.780
H -0.703 -1.749 2.447
H -1.904 -2.267 1.253
H -2.049 -0.688 2.039
H -1.015 0.267 -1.959
H -2.142 -0.980 -1.406
H -2.207 0.652 -0.723
H 1.409 -2.433 0.253
H 0.065 -2.849 -0.822
H 1.292 -1.682 -1.337

Changing bonds at start, saddle and product (Å; atoms numbered as listed): C1–Si4 1.86, 2.31, 4.45; N2–O3 1.42, 1.40, 2.78; O3–Si4 4.00, 2.77, 1.57


CCON1CC1=S → CC=O.CN=C=S (loss of acetaldehyde)

Start (Å)
C -0.908 1.577 -1.554
C 0.107 0.541 -1.141
O -0.048 0.364 0.270
N 0.870 -0.614 0.695
C 0.336 -1.926 1.197
C 0.880 -0.859 2.041
S 1.035 -0.146 3.461
H -1.913 1.247 -1.305
H -0.717 2.521 -1.049
H -0.852 1.739 -2.629
H 1.128 0.864 -1.347
H -0.069 -0.413 -1.643
H -0.742 -2.037 1.271
H 0.900 -2.779 0.854

Saddle point (Å), 22.2 kcal/mol above the start
C -0.770 1.430 -1.724
C 0.166 0.539 -0.933
O 0.036 0.843 0.430
N 0.330 -0.531 1.229
C 0.140 -1.817 0.799
C 0.715 -0.559 2.407
S 1.198 -0.377 3.880
H -1.802 1.250 -1.430
H -0.539 2.478 -1.548
H -0.665 1.228 -2.789
H 1.204 0.671 -1.258
H -0.102 -0.518 -1.096
H -0.852 -2.238 0.856
H 0.952 -2.318 0.298

Product (Å), -67.2 kcal/mol from the start
C -1.017 2.186 -2.402
C -0.003 1.374 -1.661
O -0.266 0.402 -0.995
N 0.582 -1.928 2.452
C 0.260 -2.221 1.094
C 1.030 -1.271 3.327
S 1.598 -0.475 4.577
H -2.010 1.766 -2.285
H -0.995 3.210 -2.024
H -0.743 2.231 -3.456
H 1.042 1.717 -1.749
H 0.133 -1.302 0.527
H -0.660 -2.797 1.062
H 1.059 -2.813 0.656

Bond lengths, start to saddle to product (Å; atoms in order): C2–H12 1.09, 1.10, 3.46; O3–N4 1.41, 1.62, 4.25; C5–C6 1.47, 2.12, 2.55; C5–H12 3.24, 2.31, 1.09